Calculated relative energies of isomers, kcal/mol (gas phase, electronic energies; best shapes found; machine-learned potential)

isomer,energy
O=C(CCBr)C(=S)Cl,0
O/C(=C\CBr)C(=S)Cl,0
[O-]/C(=C\CBr)C(=[SH+])Cl,37 ± 2